Computed reactions, easiest found (electronic energies, gas phase; relative to separate molecules; products apart, ions in contact; closed-shell steps only)

C=CBr.CN(C)C

| product | barrier (kcal/mol) | reaction energy (kcal/mol) | kind |
|---|---|---|---|
| C=C[N+](C)(C)C.[Br-] | 28.0 ± 0.5 | -3.7 ± 0.5 | substitution at carbon |
| CC(Br)CN(C)C | 69.6 ± 0.5 | -29.4 ± 0.5 |  |
| CCC(Br)N(C)C | 75.9 ± 0.6 | -36.2 ± 0.5 |  |
| CN(C)CCCBr | 87.5 ± 0.5 | -28.0 ± 0.5 | addition |

C=CCF.CN(C)C

| product | barrier (kcal/mol) | reaction energy (kcal/mol) | kind |
|---|---|---|---|
| C=CC[N+](C)(C)C.[F-] | 57.2 ± 0.6 | 10.3 ± 0.6 | substitution at carbon |
| CC(CF)CN(C)C | 71.9 ± 0.6 | -27.2 ± 0.6 |  |
| CCC(CF)N(C)C | 79.1 ± 0.6 | -24.7 ± 0.6 |  |
| C/C=C\CF.CNC | 101.6 ± 0.6 | -4.7 ± 0.6 |  |

C=CCC.CN(C)C

| product | barrier (kcal/mol) | reaction energy (kcal/mol) | kind |
|---|---|---|---|
| CCCCCN(C)C | 58.5 ± 2.1 | -23.2 ± 0.6 | addition |
| C=CCCC.CNC | 104.2 ± 2.1 | -3.7 ± 0.6 |  |

C=CS(C)=O.CP(C)C

| product | barrier (kcal/mol) | reaction energy (kcal/mol) | kind |
|---|---|---|---|
| CP(C)CC[CH-][S+](C)O | 61.9 ± 0.7 | 4.1 ± 0.6 | addition |

C=CN.CP(C)C

| product | barrier (kcal/mol) | reaction energy (kcal/mol) | kind |
|---|---|---|---|
| C.C=CNP(C)C | 83.8 ± 0.5 | -7.6 ± 0.5 |  |
| CP(C)CCCN | 95.1 ± 0.5 | -17.1 ± 0.5 | addition |

C=CC1CCC1.C=CO

| product | barrier (kcal/mol) | reaction energy (kcal/mol) | kind |
|---|---|---|---|
| CC(CC=O)C1CCC1 | 26.2 ± 0.4 | -33.6 ± 0.4 | addition |
| O=CCCCC1CCC1 | 30.9 ± 0.4 | -31.7 ± 0.4 | addition |
| CC(O)CC=C1CCC1 | 39.0 ± 0.4 | -24.1 ± 0.4 | addition |
| C=COC(C)C1CCC1 | 47.3 ± 0.4 | -17.8 ± 0.4 | addition |
| C=COCCC1CCC1 | 57.7 ± 0.4 | -16.5 ± 0.4 | addition |
| OC1C/C=C/CCCC1 | 59.6 ± 2.0 | -31.6 ± 0.4 |  |

C=CC(C)C.C=CO

| product | barrier (kcal/mol) | reaction energy (kcal/mol) | kind |
|---|---|---|---|
| CC(C)C(C)CC=O | 27.8 ± 0.3 | -31.8 ± 0.3 | addition |
| CC(C)CCCC=O | 28.8 ± 0.3 | -31.7 ± 0.3 | addition |
| C=COC(C)C(C)C | 49.0 ± 0.3 | -18.5 ± 0.3 | addition |
| C=COCCC(C)C | 56.7 ± 0.3 | -15.4 ± 0.3 | addition |
| C[C@H]1C[C@H](O)C[C@H]1C | 74.2 ± 2.0 | -37.5 ± 0.3 |  |

C=CBr.C=CO

| product | barrier (kcal/mol) | reaction energy (kcal/mol) | kind |
|---|---|---|---|
| O=CCCCBr | 27.7 ± 0.4 | -36.3 ± 0.4 | addition |
| CC(Br)CC=O | 28.7 ± 0.4 | -37.0 ± 0.4 | addition |
| Br.C=COC=C | 50.2 ± 0.5 | 2.2 ± 0.5 |  |
| C=COC(C)Br | 52.7 ± 0.4 | -21.7 ± 0.4 | addition |